Lowest calculated barriers found (gas phase, electronic energies; reactants and products apart; closed-shell steps only)

Reactions of C/C=N\C=C(\F)C=O

| product | barrier (eV) | reaction energy (eV) |
|---|---|---|
| CC1N=CC(F)=CO1 | 0.57 ± 0.02 | -0.26 ± 0.02 |
| C[C@@H]1N=C[C@@]1(F)C=O | 1.67 ± 0.02 | +0.33 ± 0.02 |
| C=C/N=C\C(F)C=O | 1.77 ± 0.02 | +0.32 ± 0.02 |
| C=CN1CC1(F)C=O | 2.70 ± 0.09 | +0.75 ± 0.02 |
| C=C/N=C/C(F)C=O | 2.94 ± 0.03 | +0.19 ± 0.02 |
| C/C=N\C#CC=O.F | 3.39 ± 0.02 | +1.14 ± 0.02 |

Reactions of C[Si]1(C)SC[BH-]2[NH2+]C21F

| product | barrier (eV) | reaction energy (eV) |
|---|---|---|
| C[Si](C)(F)C(=[NH2+])[BH-]1CS1 | 1.27 ± 0.03 | -1.16 ± 0.03 |
| C[Si]1(C)SCB(N)C1F | 1.83 ± 0.03 | -1.58 ± 0.03 |
| C[Si]1(C)SCBNC1F | 2.26 ± 0.03 | -1.09 ± 0.03 |
| CS[Si](C)(C)C1(F)BN1 | 2.69 ± 0.03 | +0.72 ± 0.03 |
| C[B-]12[NH2+]C1(F)[Si](C)(C)S2 | 2.87 ± 0.03 | -0.43 ± 0.03 |

Reactions of C#CC(=C)Cl.CC#CC1C=C1

| product | barrier (eV) | reaction energy (eV) |
|---|---|---|
| C#C[C@@](C)(Cl)[C@H]1C=C1C#CC | 1.39 ± 0.03 | -1.37 ± 0.03 |
| C=C(Cl)C(=C)C(C)=C=C1C=C1 | 1.59 ± 0.03 | -1.58 ± 0.03 |

Reactions of CCBC(C)(Cl)C(=O)F

| product | barrier (eV) | reaction energy (eV) |
|---|---|---|
| CC(Cl)=C=O.CCBF | 0.59 ± 0.03 | +0.18 ± 0.03 |
| CCBO/C(F)=C(\C)Cl | 0.81 ± 0.03 | -0.22 ± 0.03 |
| BCC.C=C(Cl)C(=O)F | 1.72 ± 0.03 | +1.66 ± 0.03 |
| C=C(BCC)C(=O)F.Cl | 1.84 ± 0.03 | +0.61 ± 0.03 |
| CCB1O[C@@H](F)[C@]1(C)Cl | 2.03 ± 0.03 | -0.86 ± 0.03 |

Reactions of Cl[C@@]12C[C@@H]1CSN2

| product | barrier (eV) | reaction energy (eV) |
|---|---|---|
| C1SN=C2CC12.Cl | 0.65 ± 0.02 | -0.30 ± 0.02 |

Reactions of C=C=C(O)C1CC1

| product | barrier (eV) | reaction energy (eV) |
|---|---|---|
| C=CC(=O)C1CC1 | 1.84 ± 0.01 | -1.19 ± 0.01 |
| C=C1CCC=C1O | 2.36 ± 0.01 | -1.79 ± 0.01 |
| C=C1C(=O)C1CC | 2.80 ± 0.01 | +0.05 ± 0.01 |
| C#C/C(O)=C/CC | 3.17 ± 0.01 | -0.37 ± 0.01 |
| C=C=C=CCCO | 3.36 ± 0.03 | +0.13 ± 0.01 |
| C1=CC1.CC#CO | 3.44 ± 0.01 | +2.62 ± 0.01 |

Reactions of CSCC(NO)C(C)C

| product | barrier (eV) | reaction energy (eV) |
|---|---|---|
| CSCC(=N)C(C)C.O | 2.66 ± 0.03 | -1.25 ± 0.03 |
| C=C(NO)C(C)C.CS | 3.39 ± 0.03 | +0.89 ± 0.03 |

Reactions of C/C=C/N.CCC(C)N=O

| product | barrier (eV) | reaction energy (eV) |
|---|---|---|
| CC[C@@H](C)N([O-])[C@@H](C)C=[NH2+] | 0.38 ± 0.03 | +0.18 ± 0.03 |
| CC/C(C)=N/OC(C)CN | 1.45 ± 0.03 | -1.40 ± 0.03 |